Isomers, calculated energies in kJ/mol (gas phase, no zero-point energy; best shapes found; machine-learned potential)

| isomer | energy |
|---|---|
| C=CC(=O)C1CC1(C)C | 0 |
| C=C/C(O)=C/CC(=C)C | 16 ± 2 |
| C=C=C(O)C1CC1(C)C | 114 ± 2 |

| isomer | energy |
|---|---|
| O=CN[C@H]1CC=C2CCC[C@H]21 | 0 |
| C=C1CCCC1C(=C)NC=O | 49 ± 3 |
| C=C1CCCC1/C(C)=N/C=O | 69 ± 3 |
| C=C1CCCC1/C(C)=N\C=O | 69 ± 3 |
| C=C1NCOCC2=CCCC12 | 125 ± 3 |